Calculated start, saddle point and product (gas phase, electronic energies; machine-learned potential, ±0.6 kcal/mol)

CC1=CC(Br)(Br)[C@@H](F)[C@@H]1C → Br.CC1=C(C)C(F)C(Br)=C1 (loss of hydrogen bromide)

Start (Å)
C 1.547 1.498 0.547
C 0.660 0.531 -0.156
C 0.468 0.443 -1.479
C -0.434 -0.690 -1.814
Br -1.700 -0.257 -3.220
Br 0.610 -2.243 -2.375
C -1.128 -0.954 -0.473
F -1.584 -2.237 -0.323
C -0.098 -0.553 0.578
C -0.723 -0.138 1.899
H 2.343 0.966 1.072
H 0.992 2.065 1.294
H 2.000 2.195 -0.154
H 0.933 1.052 -2.240
H -1.991 -0.289 -0.415
H 0.572 -1.404 0.735
H 0.041 0.107 2.636
H -1.331 -0.946 2.303
H -1.360 0.738 1.767

Saddle point (Å), 33.8 kcal/mol above the start
C 1.934 0.552 0.883
C 0.836 0.239 -0.064
C 0.994 -0.015 -1.439
C -0.242 -0.289 -1.973
Br -0.619 -0.773 -3.707
Br -0.470 -2.938 -0.573
C -1.289 0.121 -0.988
F -2.472 -0.538 -1.055
C -0.513 -0.027 0.323
C -1.107 0.464 1.616
H 1.751 1.508 1.376
H 2.897 0.589 0.382
H 1.972 -0.209 1.664
H 1.933 -0.072 -1.965
H -1.493 1.187 -1.148
H -0.467 -1.259 0.286
H -0.488 0.160 2.459
H -1.196 1.551 1.633
H -2.096 0.035 1.757

Product (Å), 14.9 kcal/mol from the start
C 1.957 0.066 0.824
C 0.793 0.183 -0.098
C 0.924 -0.062 -1.558
C -0.276 0.082 -2.128
Br -0.737 -0.114 -3.919
Br -0.254 -3.215 0.952
C -1.281 0.518 -1.094
F -2.395 -0.299 -1.051
C -0.491 0.477 0.193
C -1.142 0.750 1.504
H 1.685 0.301 1.850
H 2.757 0.741 0.518
H 2.360 -0.947 0.800
H 1.846 -0.318 -2.055
H -1.628 1.532 -1.308
H -0.292 -1.863 0.503
H -0.442 0.640 2.328
H -1.553 1.760 1.536
H -1.971 0.058 1.663

Bond lengths, start to saddle to product (Å; atoms in order): C4–Br6 1.95, 3.00, 4.51; C9–H16 1.10, 1.23, 2.37; Br6–H16 3.22, 1.89, 1.42


C=C1CC[SiH](C)S1 → C[SiH]1CCC(=S)C1 ([1,3] shift of a group)

Start (Å)
C 2.482 -1.241 -0.850
C 1.596 -0.416 -0.291
C 1.061 0.832 -0.941
C -0.460 0.917 -0.757
Si -0.807 0.443 1.023
C -2.347 -0.566 1.280
S 0.969 -0.713 1.350
H 2.876 -1.024 -1.833
H 2.833 -2.129 -0.346
H 1.526 1.696 -0.458
H 1.348 0.846 -1.993
H -0.956 0.195 -1.412
H -0.839 1.907 -1.007
H -0.831 1.613 1.927
H -2.421 -0.904 2.312
H -3.239 0.020 1.053
H -2.331 -1.443 0.634

Saddle point (Å), 53.6 kcal/mol above the start
C 1.182 -1.228 0.007
C 1.555 0.077 0.250
C 1.286 1.100 -0.840
C -0.208 1.433 -0.558
Si -0.559 0.116 0.747
C -1.770 -1.196 0.204
S 1.741 0.694 1.848
H 0.989 -1.564 -1.003
H 1.248 -1.964 0.796
H 1.935 1.962 -0.722
H 1.422 0.669 -1.830
H -0.830 1.323 -1.446
H -0.334 2.440 -0.169
H -1.065 0.523 2.068
H -1.741 -2.059 0.870
H -2.770 -0.756 0.287
H -1.619 -1.538 -0.818

Product (Å), 15.7 kcal/mol from the start
C 0.957 -0.912 0.702
C 1.800 0.312 0.495
C 1.256 1.148 -0.642
C -0.252 1.362 -0.370
Si -0.794 -0.214 0.521
C -1.934 -1.311 -0.460
S 3.030 0.771 1.447
H 1.112 -1.582 -0.151
H 1.209 -1.442 1.615
H 1.812 2.076 -0.743
H 1.380 0.572 -1.565
H -0.803 1.568 -1.288
H -0.384 2.222 0.287
H -1.399 0.080 1.840
H -2.138 -2.242 0.071
H -2.888 -0.814 -0.636
H -1.501 -1.561 -1.429

Changing bonds at start, saddle and product (Å; atoms numbered as listed): Si5–S7 2.14, 2.62, 4.06; C1–Si5 4.14, 2.32, 1.89


N#COC1(O)NOCO1 → N=C=O.O=C1NOCO1 (loss of isocyanic acid)

Start (Å)
N -0.967 -3.226 -0.367
C -0.858 -2.114 -0.679
O -0.743 -0.873 -1.024
C 0.385 -0.189 -0.376
O 1.509 -0.927 -0.484
N 0.475 1.069 -1.086
O 0.551 2.025 -0.031
C -0.262 1.461 0.963
O 0.075 0.083 0.940
H 1.552 -1.539 0.258
H -0.423 1.224 -1.544
H 0.000 1.881 1.926
H -1.324 1.586 0.725

Saddle point (Å), 6.9 kcal/mol above the start
N -0.899 -2.952 -0.242
C -1.142 -1.832 -0.504
O -1.169 -0.608 -0.747
C 0.662 -0.103 -0.244
O 1.314 -1.157 -0.595
N 0.794 1.055 -0.986
O 0.396 2.105 -0.105
C -0.212 1.445 0.985
O 0.449 0.173 1.025
H 0.846 -1.975 -0.276
H 0.192 1.055 -1.803
H 0.010 1.990 1.894
H -1.274 1.266 0.824

Product (Å), -33.4 kcal/mol from the start
N -1.168 -2.733 -0.084
C -1.679 -1.642 -0.197
O -2.281 -0.644 -0.294
C 1.116 -0.092 -0.278
O 1.395 -1.194 -0.645
N 1.305 1.096 -0.995
O 0.865 2.158 -0.164
C 0.042 1.522 0.790
O 0.587 0.215 0.926
H -0.163 -2.826 -0.128
H 0.812 1.112 -1.881
H 0.126 2.056 1.729
H -0.990 1.432 0.442

Bond lengths, start to saddle to product (Å; atoms in order): O3–C4 1.47, 1.96, 3.44; O5–H10 0.96, 0.99, 2.32; N1–H10 3.10, 2.00, 1.01